Ring closure (ring of 6), calculated barrier and reaction energy (gas phase, electronic energies; closed-shell steps only)

(barrier, reaction energy; kcal/mol)
CO/C=C/C=C\C=C/C=O | CO[C@H]1C=CC=C[C@H]1C=O | 49 ± 2 | -9 ± 1
C=NC1=C(C(=O)N=N)NC1 | N=[N+]1CN=C2CNC2=C1[O-] | 11 ± 1 | -9 ± 1
C=C/C=C\C=C/N | NC1C=CC=CC1 | 38 ± 2 | -12 ± 1
C=C/C=C\C=C/O | OC1C=CC=CC1 | 55 ± 2 | -15 ± 1
NC(=O)/C=C/C=C\C=C/CCO | NC(=O)[C@H]1C=CC=C[C@@H]1CCO | 32 ± 1 | -16 ± 1
COC(=O)\C=C/C=C\C=C/C1CO1 | COC1=CC=C[C@H](/C=C\[C@@H]2CO2)O1 | 36 ± 1 | +18 ± 1
OC\C=C/C=C\C=C\C(F)F | OC[C@H]1C=CC=C[C@@H]1C(F)F | 33 ± 1 | -19 ± 1
C=C/C=C\C=C\CO | OCC1C=CC=CC1 | 31 ± 1 | -16 ± 1
C=C/C=C\C=C/C(C)C | CC(C)C1C=CC=CC1 | 37 ± 1 | -16 ± 1
C=C/C=C\C=C\c1ccncc1 | C1=CCC(c2ccncc2)C=C1 | 31 ± 1 | -13 ± 1
FC(F)(F)/C=C/C=C\C=C\OC(F)(F)F | FC(F)(F)O[C@H]1C=CC=C[C@H]1C(F)(F)F | 29 ± 1 | -16 ± 1
C=C/C=C\C=C/SC | CSC1C=CC=CC1 | 36 ± 1 | -17 ± 1
C=C/C=C\C=C\P(C)C | CP(C)C1C=CC=CC1 | 32 ± 1 | -15 ± 1